Isomers, calculated energies in kcal/mol (gas phase, electronic energies; best shapes found; from a machine-learned potential)

CC1=C[C@H]2[C@H](CCS2(=O)=O)O1 < CC(=O)CC1=CCCS1(=O)=O < C/C(O)=C/C1=CCCS1(=O)=O < O=C1CC2=S(=O)(O)CCC2C1 < CC(=O)CC1=S(=O)(O)CC=C1 < CC(=O)CC1=CCC=S1(=O)O
0.0, 3.5 ± 0.8, 6.2 ± 0.8, 37.4 ± 0.8, 43.5 ± 0.8, 47.9 ± 0.8

O=S1(=O)CCC=C1CCl < C/C=C\C1(CCl)OS1=O < O=S1(O)=C(CCl)C=CC1 < O=S1(O)=CCC=C1CCl < O=S1(O)=C2C(Cl)C2CC1
0.0, 25.9 ± 0.6, 42.7 ± 0.6, 44.8 ± 0.7, 63.1 ± 0.6

C=C[C@H](Cl)[C@H](Cl)OC < CO[C@H]1C[C@H](Cl)[C@@H]1Cl < C=CC(OC)C(Cl)Cl
0.0, 3.2 ± 0.6, 5.8 ± 0.6

CN(CO)C(=O)CCCl < C/N=C(\CCCl)OCO < CN(CO)/C(O)=C/CCl
0.0, 18.7 ± 0.6, 21.7 ± 0.6

C=C1CNC(F)C1 < C=C(C)C/N=C/F < C[C@]12C[C@H](F)N1C2
0.0, 12.3 ± 0.5, 30.0 ± 0.5

CC1(C)CC(=O)N(CC(F)(F)F)C1 < CN1C(=O)CC(C)(C)C1C(F)(F)F < C[C@H]1CC(=O)N(C)[C@H](C(F)(F)F)C1 < C=C(C)CC(=O)N(C)CC(F)(F)F < C=C1CC(O)(N(C)CC(F)(F)F)C1
0.0, 1.1 ± 0.9, 3.1 ± 0.9, 23.7 ± 0.9, 55.4 ± 0.9

CC1=CCC(=O)CC1 < C[C@]12CCC(=O)[C@H]1C2 < CC1=CCC(O)=CC1 < C=C1CC[C@]2(O)C[C@H]12 < C/C=C(/C)CC=C=O
0.0, 7.7 ± 0.3, 8.0 ± 0.3, 25.7 ± 0.3, 26.5 ± 0.3

C[C@H]1CN=C2/C(=N/N)CN[C@@H]21 < C[C@H]1CN[C@]23/C(=N/N)CN2[C@H]13 < C=N[C@H]1C(=C=NN)NC[C@@H]1C
0.0, 28.5 ± 0.8, 30.4 ± 0.8

C=C(C)C(=C)CCl < CC1=C(CCl)CC1 < CCC(C)=C=CCl
0.0, 6.6 ± 0.5, 14.2 ± 0.5

N=C1CNC(F)=CSN1 < F[C@]12NCC3(NN3)[C@H]1S2 < FC1(C=S)NCC12NN2 < F/C(=C/S)NCC1=NN1 < F/C(=C\S)NCC1=NN1 < NN[C@]12CN1[C@]2(F)C=S
0.0, 31.7 ± 0.6, 54.0 ± 0.6, 57.1 ± 0.6, 59.5 ± 0.6, 65.3 ± 0.6